Easiest reactions found, calculated (electronic energies, gas phase; reactants and products apart; closed-shell steps only; machine-learned potential)

CC(C)N=C=N.S=NN1C=C1

| product | reaction energy (eV) | barrier (eV) |
|---|---|---|
| CC(C)N(C#N)C1CN1N=S | -2.63 ± 0.03 | 0.76 ± 0.03 |

N#CC1=NC(O)C=N1

| product | reaction energy (eV) | barrier (eV) |
|---|---|---|
| N#CC1=NCC(O)=N1 | -0.75 ± 0.02 | 0.86 ± 0.02 |
| N#Cc1ncc(O)[nH]1 | -0.96 ± 0.02 | 1.42 ± 0.03 |
| N#CC(=N)/N=C\C=O | 0.56 ± 0.02 | 2.33 ± 0.03 |
| N#CC1=N[C@H]2O[C@H]2N1 | 0.40 ± 0.02 | 2.90 ± 0.03 |

CC(N)([SiH3])CCN

| product | reaction energy (eV) | barrier (eV) |
|---|---|---|
| CC1(N)CCN[SiH2]1.[H][H] | -0.04 ± 0.02 | 2.13 ± 0.02 |
| CC(CCN)[SiH2]N | -1.29 ± 0.02 | 2.72 ± 0.02 |
| C=CC(C)(N)[SiH3].N | 0.61 ± 0.02 | 2.85 ± 0.02 |
| C=C([SiH3])CCN.N | 0.53 ± 0.02 | 3.11 ± 0.02 |
| C/C([SiH3])=C\CN.N | 0.56 ± 0.02 | 3.14 ± 0.02 |
| CC1(CCN)N[SiH2]1.[H][H] | 1.47 ± 0.02 | 3.32 ± 0.02 |
| C.N=C([SiH3])CCN | 0.56 ± 0.02 | 3.43 ± 0.09 |
| CC(=N)[SiH3].CCN | 0.75 ± 0.02 | 4.39 ± 0.02 |
| C=N.CC(C)(N)[SiH3] | 0.94 ± 0.02 | 4.57 ± 0.02 |

CC/C(C)=C/C(C)Cl

| product | reaction energy (eV) | barrier (eV) |
|---|---|---|
| C=C(/C=C/C)CC.Cl | 0.71 ± 0.02 | 1.66 ± 0.03 |
| C=C/C=C(\C)CC.Cl | 0.74 ± 0.02 | 1.90 ± 0.02 |
| C=C(/C=C\C)CC.Cl | 0.87 ± 0.02 | 2.03 ± 0.02 |

C[C@H](O)[C@]1(N)CPO1

| product | reaction energy (eV) | barrier (eV) |
|---|---|---|
| CC(O)C(=[NH2+])CP[O-] | 0.26 ± 0.02 | 0.67 ± 0.02 |
| C=P.CC(O)C(N)=O | 0.65 ± 0.02 | 1.98 ± 0.02 |

C[C@H]1C(=S)[C@H]1N=O

| product | reaction energy (eV) | barrier (eV) |
|---|---|---|
| CC1C=NOC1=S | -2.40 ± 0.02 | 0.64 ± 0.02 |
| CC1C=[N+]([O-])C1=S | -0.85 ± 0.02 | 0.73 ± 0.02 |
| C/C=C1/C=NOS1 | -1.62 ± 0.02 | 0.95 ± 0.09 |
| CC1S/C1=C/N=O | -0.71 ± 0.02 | 1.03 ± 0.09 |
| C=CC(=S)/C=N\O | -1.36 ± 0.02 | 1.07 ± 0.02 |
| C/C=C(/[S-])C=[N+]=O | -0.10 ± 0.09 | 1.15 ± 0.09 |
| C=CC(=S)/C=N/O | -1.54 ± 0.02 | 1.93 ± 0.02 |
| CC1C(=S)/C1=N\O | -0.13 ± 0.02 | 2.34 ± 0.02 |

COB1CC1(C)S

| product | reaction energy (eV) | barrier (eV) |
|---|---|---|
| C=[B-](OC)C(C)=[SH+] | 0.57 ± 0.09 | 0.79 ± 0.02 |
| COBCC(C)=S | -0.87 ± 0.02 | 1.32 ± 0.02 |
| C=C(C)SBOC | -1.34 ± 0.02 | 1.35 ± 0.02 |
| C=C(C)B(S)OC | -1.84 ± 0.02 | 1.36 ± 0.02 |
| C=C(S)CBOC | -0.63 ± 0.02 | 1.54 ± 0.02 |
| COB(C)C(C)=S | -1.18 ± 0.02 | 2.35 ± 0.02 |

CBC1(C)OCO1

| product | reaction energy (eV) | barrier (eV) |
|---|---|---|
| C=O.CBC(C)=O | -0.08 ± 0.02 | 1.68 ± 0.02 |

ONC#CC1C=C1S

| product | reaction energy (eV) | barrier (eV) |
|---|---|---|
| N=C=C(O)C1C=C1S | -1.97 ± 0.02 | 1.93 ± 0.09 |
| ONC#CCC=C=S | -1.16 ± 0.02 | 2.15 ± 0.02 |

FC1=NC(Cl)(Cl)CO1

| product | reaction energy (eV) | barrier (eV) |
|---|---|---|
| FC1(Cl)N=C(Cl)CO1 | -0.05 ± 0.02 | 1.70 ± 0.03 |
| O=C(F)/N=C(/Cl)CCl | -0.34 ± 0.02 | 2.10 ± 0.02 |
| O=C(F)N1CC1(Cl)Cl | 0.47 ± 0.02 | 2.57 ± 0.02 |

CC(Cl)=C=S.Cc1nnc[nH]1

| product | reaction energy (eV) | barrier (eV) |
|---|---|---|
| C[C@@]1(Cl)C(=S)[C@@H]2N=N[C@@]1(C)N2 | -0.33 ± 0.03 | 1.57 ± 0.04 |
| C=C(Cl)C(=S)C1NN=C(C)N1 | -0.10 ± 0.03 | 1.65 ± 0.03 |
| Cc1ncnn1C(=S)C(C)Cl | -1.60 ± 0.03 | 1.94 ± 0.03 |
| C/C(Cl)=C/Sn1ncnc1C | -1.03 ± 0.03 | 2.11 ± 0.03 |
| Cc1ncn(C(C)(Cl)C=S)n1 | -1.24 ± 0.03 | 2.38 ± 0.04 |
| Cc1ncnn1C(C)(Cl)C=S | -1.15 ± 0.03 | 2.42 ± 0.03 |

C=C=C=CSSC1CC1=C

| product | reaction energy (eV) | barrier (eV) |
|---|---|---|
| C=C=C(C=S)CC(=C)C=S | -1.39 ± 0.03 | 1.67 ± 0.03 |